Easiest reactions found, calculated (electronic energies, gas phase; products apart)

**CC#CNN(C)S**

| product | reaction energy (kcal/mol) | barrier (kcal/mol) | kind |
|---|---|---|---|
| CC1[C]NN(C)S1 | -8.6 ± 0.5 | 23.2 ± 0.5 |  |
| CC=C=N.CN=S | -2.7 ± 2.1 | 31.8 ± 0.6 |  |
| C=NS.CC=C=N | -16.8 ± 0.5 | 35.1 ± 0.5 |  |
| CC#C/N=N/C.S | 5.9 ± 0.5 | 45.7 ± 2.1 | loss of hydrogen sulfide |